Lowest calculated barriers found (electronic energies, gas phase; products apart; closed-shell steps only; ±0.4 kcal/mol)

{
 "reactant": "C=C(C)COC(=O)CC#CC",
 "reactions_kcal_mol": [
  {
   "product": "C=C(C)COC1C=C=C(C)O1",
   "barrier": 87.5,
   "reaction_energy": 56.0
  },
  {
   "product": "C.C#CCOC(=O)CC#CC",
   "barrier": 122.2,
   "reaction_energy": 37.8,
   "type": "loss of methane"
  }
 ]
}